Isomers by computed energy, kJ/mol (electronic energies, gas phase; best shapes found)

isomer,energy
C=C(C)C1CC(=O)N1C,0
C=NC(=O)CC=C(C)C,25 ± 3
C=NC(CC=O)C(=C)C,80 ± 3
C=C(C)C(C=C=O)NC,93 ± 3

---

isomer,energy
O=C1OCCCO1,0
O=CCCOC=O,35 ± 1
O=COC/C=C/O,66 ± 1
O=COC/C=C\O,67 ± 1
OC1OC=CCO1,84 ± 1